Computed reactions and their energies (gas phase, no zero-point energy; products apart; closed-shell steps only; ±0.6 kcal/mol)

{
 "reactant": "COC(C)(C)CC(C)F",
 "reactions_kcal_mol": [
  {
   "product": "C/C=C/C(C)(C)OC.F",
   "reaction_energy": 14.7,
   "type": "loss of hydrogen fluoride"
  },
  {
   "product": "C=CCC(C)(C)OC.F",
   "reaction_energy": 16.8,
   "type": "loss of hydrogen fluoride"
  },
  {
   "product": "CC(C)=CC(C)F.CO",
   "reaction_energy": 17.8,
   "type": "loss of methanol"
  },
  {
   "product": "C=C(C)CC(C)F.CO",
   "reaction_energy": 18.1,
   "type": "loss of methanol"
  },
  {
   "product": "C=O.CC(C)CC(C)F",
   "reaction_energy": 11.7,
   "type": "loss of formaldehyde"
  },
  {
   "product": "C.CO/C(C)=C/C(C)F",
   "reaction_energy": 17.0,
   "type": "loss of methane"
  }
 ]
}